Isomers, calculated energies in kJ/mol (gas phase, no zero-point energy; best shapes found; from a machine-learned potential, ±2 kJ/mol)

| isomer | energy |
|---|---|
| CC(=O)CCC#N | 0 |
| CCC(=O)CC#N | 12 |
| CC(O)/C=C\C#N | 64 |
| CC(O)/C=C/C#N | 65 |
| C=CC(O)CC#N | 75 |
| C[C@@H]1O[C@H]1CC#N | 108 |

---

| isomer | energy |
|---|---|
| O=C(Br)C1=C(O)ON=CN1 | 0 |
| O=C1OC(Br)=C1N/C=N\O | 165 |
| OC12ON=CNC1=C(Br)O2 | 203 |